Lowest calculated barriers found (gas phase, electronic energies; products apart; closed-shell steps only; machine-learned potential)

# FC(F)(F)/N=C/C=C/CCl

| product | reaction energy (kcal/mol) | barrier (kcal/mol) |
|---|---|---|
| FC(F)(F)N1C=CC1CCl | 17.3 ± 0.7 | 46.5 ± 0.7 |
| FC(F)(F)NC=C=CCCl | 18.0 ± 0.7 | 74.1 ± 0.7 |
| C=CC=C=NC(F)(F)F.Cl | 26.9 ± 0.7 | 75.7 ± 0.7 |
| C=C=C/C=N/C(F)(F)F.Cl | 28.4 ± 0.7 | 79.6 ± 0.7 |

---

# N=C/C=C/c1ccncc1

| product | reaction energy (kcal/mol) | barrier (kcal/mol) |
|---|---|---|
| C#N.C=Cc1ccncc1 | 13.7 ± 0.7 | 74.4 ± 2.1 |
| C1=C/C(=C\C2C=N2)CC=N1 | 57.1 ± 0.7 | 104.7 ± 0.8 |